[R]C#C with cyanide (addition): computed barriers against R (gas phase, electronic energies; relative to the pair in contact; lowest routes found)

R = chloromethyl: C#CCCl.[C-]#N → N#C/C=[C-]\CCl

| R | barrier (kJ/mol) | reaction energy (kJ/mol) |
|---|---|---|
| methylsulfinyl | 36 ± 2 | -118 ± 2 |
| methoxycarbonyl | 61 ± 2 | -77 ± 2 |
| chloromethyl | 65 ± 2 | -38 ± 2 |
| fluoromethyl | 66 ± 2 | -37 ± 2 |
| fluoro | 70 ± 1 | -125 ± 2 |
| 2-thienyl | 71 ± 3 | -38 ± 3 |
| H | 101 ± 1 | 2 ± 1 |
| dihydroxyboryl | 119 ± 2 | 27 ± 2 |